Calculated reaction energies (gas phase, electronic energies; products apart; ±2 kJ/mol)

reaction, reaction energy (kJ/mol)
COC([SiH3])OC(=O)F>>COC=[SiH2].O=C(O)F,142
COC([SiH3])OC(=O)F>>CO[C@@H]1O[C@@H](F)O[SiH2]1,-90
COC([SiH3])OC(=O)F>>COC(=O)F.O=C[SiH3],55
C/C=N/[C@@](C)(C(C)C)[C@@H](N)Cl>>C/C=N/C(C)(C=N)C(C)C.Cl,82